Addition, calculated reaction energy and barrier (gas phase, no zero-point energy; relative to separate molecules; closed-shell steps only; from a machine-learned potential, ±3 kJ/mol)

(reaction energy, barrier; kJ/mol)
C=C(C)CS(=O)(=O)Cl.C=CO → CC(C)(CC=O)CS(=O)(=O)Cl: -125, 131
O=CCS(=O)(=O)Cl.O=CO → O=CCS(=O)(O)(Cl)OC=O: 170, 192
BC.O=S(=O)(Cl)CC(F)(F)F → CBO[SH](=O)(Cl)CC(F)(F)F: 2, 75
C/C=C(/Cl)SC.CC(Br)/C=C\F → CC[C@](Cl)(SC)[C@H](F)/C=C(\C)Br: -94, 168
C=CO.O=S(=O)(Cl)Cc1ccncc1 → C=COS(=O)(O)(Cl)Cc1ccncc1: 153, 212
N.NC(=O)CS(=O)(=O)Cl → NC(=O)CS(N)(=O)(O)Cl: 164, 218
C#CCCS(=O)(=O)Cl.O=CO → O=S(=O)(Cl)CC=C=CC(O)O: -9, 159
C=CC(=C)C.O=S(=O)(Cl)CO → C=C(C)CCOCS(=O)(=O)Cl: -43, 217
C=CO.O=S(=O)(Cl)CO → O=CCS(=O)(O)(Cl)CO: 90, 174
O=S(=O)(Cl)CCCO.[SiH4] → O=S(O)([SiH3])(Cl)CCCO: 177, 311
C=P.CS(=O)CS(=O)(=O)Cl → CPO[S+](C)C=S(=O)([O-])Cl: -86, 109
C1=CCC=C1.CS(=O)(=O)Cl → O=S(=O)(Cl)CC1C=CCC1: -82, 205
O.O=S(=O)(Cl)C[SiH3] → O=S(O)(O)(Cl)C[SiH3]: 137, 181
N/N=C(\N)O.PC1C=C1Cl → N=N[C@](N)(O)[C@@H]1[C@H](P)[C@H]1Cl: -140, 111
CS(=O)(=O)CS(=O)(=O)Cl.NN → CS(=O)(=O)CS(=O)(O)(Cl)NN: 119, 192